Calculated reactions, lowest barriers found (gas phase, electronic energies; products apart; closed-shell steps only)

Reactant: C=C[C@@](C)(N)N[C@@H](N)SC
Product: C=CC(C)(N)/N=C/SC.N
Reaction energy: 11.1 ± 0.7 kcal/mol
Barrier: 55.3 ± 0.7 kcal/mol

Reactant: C=C[C@@](C)(N)N[C@@H](N)SC
Product: C=C.CSC(N)NC(C)=N
Reaction energy: 8.5 ± 0.7 kcal/mol
Barrier: 80.5 ± 0.7 kcal/mol

Reactant: C=C[C@@](C)(N)N[C@@H](N)SC
Product: C.C=C/C(N)=N/C(N)SC
Reaction energy: 3.0 ± 0.7 kcal/mol
Barrier: 80.7 ± 0.7 kcal/mol

Reactant: O=C1NOC(O)SS1
Product: O=CSSC(=O)NO
Reaction energy: -0.7 ± 0.6 kcal/mol
Barrier: 40.5 ± 0.6 kcal/mol

Reactant: O=C1NOC(O)SS1
Product: O=CONC(=O)SS
Reaction energy: -3.1 ± 0.6 kcal/mol
Barrier: 45.1 ± 0.6 kcal/mol

Reactant: O=C1NOC(O)SS1
Product: OC1=NOC(O)SS1
Reaction energy: 11.7 ± 0.6 kcal/mol
Barrier: 52.2 ± 0.6 kcal/mol

Reactant: O=C1NOC(O)SS1
Product: N=C(O)SSC(=O)O
Reaction energy: -43.0 ± 0.6 kcal/mol
Barrier: 68.7 ± 2.1 kcal/mol